Calculated start, saddle point and product (gas phase, no zero-point energy; machine-learned potential, ±0.03 eV)

CC#[O+].N#Cc1ccco1 → CC(=O)[N+]#Cc1ccco1 (addition)

Reactant (Å):
C 2.774 -2.383 -0.003
C 2.316 -1.039 0.039
C 0.954 -1.116 -0.010
O 0.536 -2.408 -0.081
C 1.661 -3.161 -0.075
C -0.043 -0.121 0.005
N -0.855 0.705 0.020
H 3.792 -2.724 0.017
H 2.903 -0.140 0.099
H 1.508 -4.223 -0.127
C -2.309 3.110 -0.145
C -2.892 1.893 0.358
O -3.540 1.083 0.772
H -2.000 2.924 -1.173
H -1.438 3.338 0.467
H -3.072 3.886 -0.081

Transition state (Å), 0.05 eV above it:
C 2.644 -2.349 0.031
C 2.185 -1.011 0.062
C 0.819 -1.096 0.017
O 0.405 -2.388 -0.040
C 1.530 -3.133 -0.031
C -0.172 -0.107 0.015
N -0.977 0.724 -0.007
H 3.663 -2.688 0.051
H 2.770 -0.109 0.111
H 1.383 -4.197 -0.074
C -2.106 3.062 -0.176
C -2.498 1.726 0.274
O -3.336 1.084 0.698
H -1.817 2.997 -1.222
H -1.247 3.384 0.409
H -2.952 3.728 -0.037

Product (Å), at 0.01 eV:
C 2.580 -2.310 0.044
C 2.122 -0.980 -0.028
C 0.749 -1.069 -0.044
O 0.339 -2.365 0.013
C 1.463 -3.100 0.066
C -0.237 -0.097 -0.110
N -1.053 0.720 -0.204
H 3.600 -2.647 0.075
H 2.705 -0.077 -0.064
H 1.320 -4.164 0.115
C -1.996 3.026 -0.056
C -2.305 1.595 0.137
O -3.248 0.992 0.465
H -1.739 3.193 -1.101
H -1.138 3.300 0.557
H -2.867 3.610 0.220

Bond lengths, start to saddle to product (Å; atoms in order): N7–C12 2.38, 1.84, 1.57